Reactions found by calculation (gas phase, no zero-point energy; products apart)

reactant: SCCC/C(=C/[CH2:2][NH2:3])[CH3:1]
product: SCCCC(C=[CH2:2])=[CH2:1].[NH3:3]
bonds: broken C1–H4, C2–N3; formed N3–H4
barrier: 213 ± 3 kJ/mol
reaction energy: 48 ± 3 kJ/mol

reactant: C/C(=[CH:1]\CN)[CH2:2][CH2:3][CH2:4]S
product: CC([CH2:1]CN)=[CH2:2].S[CH:4]=[CH2:3]
bonds: broken C2–C3, C4–H5; formed C1–H5
barrier: 239 ± 3 kJ/mol
reaction energy: 95 ± 3 kJ/mol

reactant: C/[C:1](CCC[SH:3])=[CH:2]\CN
product: C[C@@H:1]1CCC[S:3][C@H:2]1CN
bonds: broken S3–H4; formed C1–H4, C2–S3
barrier: 242 ± 9 kJ/mol
reaction energy: -88 ± 3 kJ/mol

reactant: C/C(=C\CN)C[CH2:1][CH2:2][SH:3]
product: C/C(=C\CN)C[CH3:1].[CH2:2]=[S:3]
bonds: broken C1–C2, S3–H4; formed C1–H4
barrier: 378 ± 3 kJ/mol
reaction energy: 111 ± 3 kJ/mol

reactant: C/C(CCCS)=[CH:1]\[CH2:2][NH2:3]
product: CC(CCCS)=[CH2:1].[CH2:2]=[NH:3]
bonds: broken C1–C2, N3–H4; formed C1–H4
barrier: 430 ± 3 kJ/mol
reaction energy: 90 ± 3 kJ/mol